Computed reactions and barriers (gas phase, electronic energies; relative to separate molecules)

reactant: CC(=N)C[BH2:1].C[C-]1[S+:2]2[NH:3][C:4]12Br
product: CC(=N)C[BH2-:1]/[NH+:3]=[C:4](/Br)C(C)=[S:2]
bonds: broken S2–N3, S2–C4; formed B1–N3
barrier: 19 ± 2 kcal/mol
reaction energy: -47 ± 1 kcal/mol

reactant: BC[C:1](C)=[NH:2].C[C-]1[S+]2C1(Br)[NH:3]2
product: BC[C:1](C)([NH2:2])[N:3]1[S+]2[C-](C)C21Br
bonds: broken N3–H4; formed C1–N3, N2–H4
barrier: 26 ± 1 kcal/mol
reaction energy: -18 ± 1 kcal/mol

reactant: B[CH2:1]C(C)=[NH:2].C[C-:3]1[S+:4]2N[C:5]12Br
product: B/[CH:1]=C(\C)[NH:2][C@@:5]1(Br)N[S:4][C@@H:3]1C
bonds: broken C1–H6, S4–C5; formed N2–C5, H6–C3
barrier: 28 ± 1 kcal/mol
reaction energy: -27 ± 1 kcal/mol

reactant: B[CH2:1]C(C)=[NH:2].C[C-:3]1[S+:4]2N[C:5]12Br
product: B/[CH:1]=C(/C)[NH:2][C@@:3]1(C)[S:4]N[C@@H:5]1Br
bonds: broken C1–H6, S4–C5; formed N2–C3, H6–C5
barrier: 28 ± 1 kcal/mol
reaction energy: -22 ± 1 kcal/mol

reactant: BC[C:1](C)=[NH:2].Br[C:5]12N[S+:4]1[C-]2[CH3:3]
product: BC[C@:1](C)([NH2:2])[C@:5]1(Br)N[S:4]C1=[CH2:3]
bonds: broken C3–H6, S4–C5; formed C1–C5, N2–H6
barrier: 35 ± 1 kcal/mol
reaction energy: -18 ± 1 kcal/mol

---

reactant: CC1=C([CH:1]2[CH2:2][PH:3]2)C(=C=C=O)CB1
product: CC1=C(/[CH:1]=[CH:2]\[PH2:3])C(=C=C=O)CB1
bonds: broken C1–P3, C2–H4; formed P3–H4
barrier: 50 ± 2 kcal/mol
reaction energy: +4 ± 1 kcal/mol

---

reactant: CC1(C)[O:1][CH:2]1[NH2:3]
product: CC(C)([OH:1])[CH:2]=[NH:3]
bonds: broken O1–C2, N3–H4; formed O1–H4
barrier: 35 ± 1 kcal/mol
reaction energy: -12 ± 1 kcal/mol

reactant: C[C:1]1([CH3:2])[O:3][CH:4]1N
product: C[C:1](=[O:3])[CH:4](N)[CH3:2]
bonds: broken C1–C2, O3–C4; formed C2–C4
barrier: 43 ± 1 kcal/mol
reaction energy: -18 ± 1 kcal/mol

reactant: C[C:1]1([CH3:2])C(N)[O:3]1
product: C[C:1](C(N)[OH:3])=[CH2:2]
bonds: broken C1–O3, C2–H4; formed O3–H4
barrier: 59 ± 1 kcal/mol
reaction energy: -7 ± 1 kcal/mol

reactant: C[C:1]1(C)[O:2][CH:3]1N
product: C[CH:1](C)[C:3](N)=[O:2]
bonds: broken C1–O2, C3–H4; formed C1–H4
barrier: 60 ± 2 kcal/mol
reaction energy: -35 ± 1 kcal/mol

reactant: C[C:1]1(C)O[CH:2]1[NH2:3]
product: C[CH:1](C)O[CH:2]=[NH:3]
bonds: broken C1–C2, N3–H4; formed C1–H4
barrier: 91 ± 1 kcal/mol
reaction energy: -13 ± 1 kcal/mol